Calculated reactions, lowest barriers found (gas phase, no zero-point energy; reactants and products apart; closed-shell steps only)

Start: COCOC(C)=O.O=[O+][O-]

| product | barrier (kcal/mol) | reaction energy (kcal/mol) | kind |
|---|---|---|---|
| COC(OOO)OC(C)=O | 19.6 ± 2.1 | -51.2 ± 0.4 | addition |
| COCOC(=O)COOO | 32.9 ± 2.0 | -38.0 ± 0.4 | addition |

Start: C=CCCC(=O)OC.O=[O+][O-]

| product | barrier (kcal/mol) | reaction energy (kcal/mol) | kind |
|---|---|---|---|
| COC(=O)CCC1COOO1 | 3.7 ± 0.4 | -57.7 ± 0.5 | [3+2] cycloaddition |
| C=CCC(OOO)C(=O)OC | 25.8 ± 2.0 | -42.1 ± 0.4 | addition |
| C=CCCC(=O)OCOOO | 27.4 ± 2.1 | -48.8 ± 0.4 | addition |
| C=C(CCC(=O)OC)OOO | 30.2 ± 2.0 | -48.4 ± 0.4 | addition |
| COC(=O)CC/C=C/OOO | 33.1 ± 2.0 | -44.2 ± 0.5 | addition |
| COC(=O)CC/C=C\OOO | 33.6 ± 2.2 | -47.9 ± 1.1 | addition |

Start: COC(=O)CP(C)C.O=[O+][O-]

| product | barrier (kcal/mol) | reaction energy (kcal/mol) | kind |
|---|---|---|---|
| COC(=O)CP1(C)(C)OOO1 | -3.1 ± 0.8 | -62.8 ± 0.8 | [3+1] cycloaddition |

Start: CC(=O)OC[N+](=O)[O-].O=COO

| product | barrier (kcal/mol) | reaction energy (kcal/mol) | kind |
|---|---|---|---|
| CC(=O)OC[N+](=O)O[O-].O=CO | 45.2 ± 0.8 | 30.0 ± 0.8 |  |

Start: COCCOC(C)=O.Oc1ccccc1

| product | barrier (kcal/mol) | reaction energy (kcal/mol) | kind |
|---|---|---|---|
| COCCO[C@](C)(O)[C@H]1C=CC=CC1=O | 36.9 ± 0.6 | 19.6 ± 0.6 | addition |

Start: COC(=O)CCO.Oc1ccccc1

| product | barrier (kcal/mol) | reaction energy (kcal/mol) | kind |
|---|---|---|---|
| CO.O=C(CCO)Oc1ccccc1 | 45.6 ± 0.6 | 7.4 ± 0.6 |  |